Computed reactions, easiest found (gas phase, electronic energies; reactants and products apart; from a machine-learned potential, ±0.4 kcal/mol)

Reactions of C=CC1CO1.CC(=O)O
  CC(=O)O[C@H](C)[C@@H]1CO1   activation energy 33.8 kcal/mol   ΔE -17.6 kcal/mol
  CC(=O)O[C@H](C)[C@H]1CO1   activation energy 35.3 kcal/mol   ΔE -17.1 kcal/mol
  CC(=O)OCCC1CO1   activation energy 37.6 kcal/mol   ΔE -15.3 kcal/mol
  C=C(O)O[C@H](C)[C@H]1CO1   activation energy 47.7 kcal/mol   ΔE 9.3 kcal/mol
  CC(O)(O)C/C=C1\CO1   activation energy 51.9 kcal/mol   ΔE 6.0 kcal/mol
  CC(O)(O)C/C=C1/CO1   activation energy 53.7 kcal/mol   ΔE 5.8 kcal/mol
  CC(O)OC/C=C1\CO1   activation energy 64.1 kcal/mol   ΔE 19.6 kcal/mol
  CC(O)OC/C=C1/CO1   activation energy 66.5 kcal/mol   ΔE 20.2 kcal/mol
  O=C(O)CCCC1CO1   activation energy 83.7 kcal/mol   ΔE -23.9 kcal/mol

* * *

Reactions of CC(=O)O.OC1CO1
  CC(O)(O)OCC=O   activation energy 20.1 kcal/mol   ΔE -17.1 kcal/mol
  C=C(O)O.O=CCO   activation energy 30.3 kcal/mol   ΔE 8.6 kcal/mol
  CC(O)(O)OC1CO1   activation energy 38.5 kcal/mol   ΔE 0.1 kcal/mol

* * *

Reactions of N.O=C(O)CC1CO1
  NC(O)(O)CC1CO1   activation energy 37.7 kcal/mol   ΔE 1.5 kcal/mol
  NC(=O)CC1CO1.O   activation energy 44.5 kcal/mol   ΔE -2.5 kcal/mol
  NC(CO)CC(=O)O   activation energy 52.1 kcal/mol   ΔE -28.9 kcal/mol